Isomers, calculated energies in kJ/mol (electronic energies, gas phase; best shapes found; ±3 kJ/mol)

CCC(=S)N(C)C(F)=S < C=C(SC)N(C)C(F)=S < C=C1SC(F)(SC)N1C
0, 28, 69

F/C=C1/C/C(=C/CBr)CN1 < C=CC1(Br)CN/C(=C\F)C1 < C[C@H]1N2C[C@]1(Br)C/C2=C/F
0, 4, 91

C=[N+](C)CC(=O)O < C=[N+](C)C=C(O)O < C=[N+]1COC(O)C1 < C=NCC(=[OH+])OC < C=NCC(=O)[OH+]C
0, 64, 72, 82, 210

C/C=C(\O)C(C=O)CB=O < C[C@H]1OBC[C@@H](C=O)C1=O < C=CC(=O)C(C=O)CBO
0, 16, 49

C/C=N/CC=C=CO < C#C[C@H](O)[C@H](C)N=C < C/C=N/CC1=CC1O
0, 12, 63

CC1=NCC(Cl)=NC1C < C=C1NCC(Cl)=NC1C < CC1=N[C@]2(Cl)CN2[C@@H]1C < C[C@H]1N2[C@@H](Cl)C=N[C@@]12C < CC1=NCC(Cl)=[NH+][C-]1C
0, 37, 85, 98, 114